Lowest calculated barriers found (gas phase, electronic energies; products apart; closed-shell steps only; machine-learned potential, ±0.6 kcal/mol)

From O=C(C#CF)C1CC1=O
- O=C=C/C=C(\O)C#CF: barrier 22.1 kcal/mol, reaction energy -14.4 kcal/mol
- C=CC(=O)C#CF.[C-]#[O+]: barrier 42.3 kcal/mol, reaction energy -18.5 kcal/mol  (retro-[2+1] cycloaddition)
- O=C(F)C#CC1CC1=O: barrier 57.1 kcal/mol, reaction energy -28.3 kcal/mol  ([1,3] shift of a group)
From CCN1OC1/C(C)=N\C=O
- CCN1O/C1=C(C)/N=C\O: barrier 41.5 kcal/mol, reaction energy +14.1 kcal/mol  ([1,5] hydrogen shift)
From CB(N)CC(Cl)=C(C)C
- C=C(Cl)C(C)C.CB=N: barrier 56.0 kcal/mol, reaction energy +35.0 kcal/mol
- CB(N)C=C=C(C)C.Cl: barrier 56.7 kcal/mol, reaction energy +26.5 kcal/mol  (loss of hydrogen chloride)
- C=C(C)C(=C)Cl.CBN: barrier 64.8 kcal/mol, reaction energy +33.1 kcal/mol
- CB(N)C/C(C)=C(\C)Cl: barrier 77.5 kcal/mol, reaction energy -0.3 kcal/mol
- CB1CC(Cl)C(C)(C)N1: barrier 89.7 kcal/mol, reaction energy -10.6 kcal/mol
- CB=N.CC(C)=C(C)Cl: barrier 89.8 kcal/mol, reaction energy +32.8 kcal/mol